Loss of methanol, calculated (gas phase, no zero-point energy; products apart; closed-shell steps only; from a machine-learned potential)

barrier, reaction energy in kcal/mol
COS[C@H](CPC)O[C@H](C)O>>CO.CPCC(=S)OC(C)O  57 ± 1  -14 ± 1
CC[C@H](N)[C@H](C)OC>>C/C=C(/N)CC.CO  75 ± 1  14 ± 1
C=CC(O)(O)COC>>C=CC(=O)CO.CO  69 ± 1  10 ± 1
CO[C@H](C=N)[C@H](O)F>>CO.N=C/C=C(/O)F  83 ± 1  15 ± 1
COC(N)(S)C(C)(S)S>>CC(S)(S)C(=N)S.CO  57 ± 1  14 ± 1
COCCCCON>>C=CCCON.CO  72 ± 1  17 ± 1
O=C(F)C(S)CO>>CO.O=C(F)C=S  115 ± 1  32 ± 1
OCC1=CCOP1>>C1=CCOP=1.CO  102 ± 2  75 ± 1
CON(CF)C(CN)CCN>>CO.NCC/C(CN)=N/CF  62 ± 1  -17 ± 1
CC[C@](Br)(OC)[C@@H](C)CN>>C/C=C(/Br)C(C)CN.CO  79 ± 1  21 ± 1